Calculated reactions, lowest barriers found (gas phase, no zero-point energy; reactants and products apart)

CC(=N)C(=N)O
  CC(=N)C(N)=O   barrier 164 ± 2 kJ/mol   energy change -43 ± 2 kJ/mol
  CC=N.N=C=O   barrier 387 ± 2 kJ/mol   energy change 46 ± 2 kJ/mol

CC1C=C1S
  C/C=C/[C]S   barrier 128 ± 2 kJ/mol   energy change 51 ± 1 kJ/mol
  C/C=C/C=S   barrier 202 ± 2 kJ/mol   energy change -150 ± 1 kJ/mol
  CCC=C=S   barrier 207 ± 2 kJ/mol   energy change -122 ± 1 kJ/mol
  CC1=CC1=S.[H][H]   barrier 254 ± 1 kJ/mol   energy change 82 ± 1 kJ/mol
  CCC1=CS1   barrier 278 ± 9 kJ/mol   energy change -13 ± 2 kJ/mol
  C.S=C1C=C1   barrier 308 ± 2 kJ/mol   energy change 48 ± 1 kJ/mol

O=CC1C=CCC1.P
  O=C[C@@H]1CC[C@H](P)C1   barrier 191 ± 2 kJ/mol   energy change -96 ± 2 kJ/mol
  O=C[C@@H]1CCC[C@H]1P   barrier 194 ± 2 kJ/mol   energy change -95 ± 2 kJ/mol
  O=C[C@@H]1CCC[C@@H]1P   barrier 199 ± 2 kJ/mol   energy change -89 ± 2 kJ/mol
  O[C@@H](P)[C@@H]1C=CCC1   barrier 203 ± 2 kJ/mol   energy change -52 ± 2 kJ/mol
  POCC1C=CCC1   barrier 258 ± 2 kJ/mol   energy change -81 ± 2 kJ/mol
  C1=CCCC1.O=CP   barrier 288 ± 2 kJ/mol   energy change 17 ± 2 kJ/mol